Computed reactions, easiest found (gas phase, no zero-point energy; relative to separate molecules; ±0.5 kcal/mol)

**C=C/C=C/CC(C)=O.C=CO**

| product | barrier (kcal/mol) | reaction energy (kcal/mol) |
|---|---|---|
| CC(=O)C/C=C/C(C)CC=O | 29.5 | -29.5 |
| C=COC(C)/C=C/CC(C)=O | 53.6 | -13.7 |
| C=CCC(CC(C)=O)OC=C | 54.1 | -11.9 |

* * *

**C=C/C=C\C(=O)O.C=CO**

| product | barrier (kcal/mol) | reaction energy (kcal/mol) |
|---|---|---|
| O=C(O)[C@@H]1C=CCC[C@@H]1O | 23.6 | -41.8 |